Calculated relative energies of isomers, kJ/mol (electronic energies, gas phase; best shapes found; machine-learned potential, ±1.8 kJ/mol)

CSC1=C(F)C(=O)P1 < C[PH]12C(=O)C1(F)C2=S < CS[C@@H]1P2C(=O)[C@@]12F < CSC(=P)C(F)=C=O < CSC1=C(F)C(O)=P1
0, 25, 63, 83, 124

N=C1CCOC(=O)S1 < N[C@@]12C[C@@H]1OC(=O)S2 < N=C1CC1OC(=O)S < NC1(SC(=O)O)C=C1
0, 53, 175, 185

C/C=C1/CCS1 < C=C/C(S)=C/C ≈ C/C=C/C1CS1 < C/C=C\C1CS1 < CCC1=CCS1 < CC=C=CCS
0, 2, 2, 6, 8, 68

C/C=C/CC(O)CC < CC[C@@H]1C[C@H](CC)O1 < CC[C@H]1[CH-][C@@H](CC)[OH+]1
0, 33, 380

SCSC[SiH2]S < SC[SiH2]SCS < [SiH3]SCSCS < [SiH3]C(S)SCS
0, 18, 55, 109

OCCc1ccco1 < OC/C=C1\C=CCO1 < C1=CC2(CCO2)OC1 < O[C@@H]1C[C@@]12C=CCO2 ≈ C1=C[C@@H]2OCC[C@H]2O1 < O[C@@H]1C[C@]12C=CCO2 < C1=C2CCOC(C1)O2 ≈ O/C=C\C=C=CCO
0, 67, 93, 133, 133, 134, 160, 160